Isomers by computed energy, kJ/mol (gas phase, no zero-point energy; best shapes found; machine-learned potential)

| isomer | energy |
|---|---|
| CC(C)(C)CC(=O)F | 0 |
| CC(C)(C)C(F)C=O | 88 ± 2 |
| CC1(C)C[C@H](O)[C@H]1F | 126 ± 2 |
| CC(C)(C)/C(F)=C\O | 136 ± 2 |
| CC(C)(C)C1(F)CO1 | 144 ± 2 |

| isomer | energy |
|---|---|
| C=NC(C)/C=C(/CBr)N=S | 0 |
| C=NC(C)/C=C(\CBr)N=S | 15 ± 9 |
| C[C@H]1[C@H](/C(=C\Br)N=S)N1C | 72 ± 9 |
| C[C-]1C2C(CBr)=NS[N+]12C | 145 ± 9 |
| CC1C(/C(=C\Br)N[S-])=[N+]1C | 163 ± 9 |
| CC1=[N+](C)C1/C(CBr)=N\[S-] | 175 ± 9 |

| isomer | energy |
|---|---|
| C=NN[SiH](N)F | 0 |
| F[SiH]1NCNN1 | 20 ± 2 |
| C=N[SiH](F)NN | 81 ± 2 |
| F[Si-]1NCN[NH2+]1 | 144 ± 2 |

| isomer | energy |
|---|---|
| BNCC(C)C#C | 0 |
| C#CC(C)[NH+]1[BH2-]C1 | 130 ± 2 |
| C#CC1C[NH+]1[BH2-]C | 175 ± 2 |
| C=C1C2C[N+]12[BH2-]C | 235 ± 2 |